[R]CC(=O)SC with methylamine (addition): calculated barriers against R (gas phase, electronic energies; relative to separate molecules; lowest routes found; ±0.6 kcal/mol)

R = hydroxymethyl: CN.CSC(=O)CCO → CNC(O)(CCO)SC

barrier, kcal/mol
CN.CSC(=O)CO → CNC(O)(CO)SC: 30.9
CN.CSC(=O)CC(F)(F)F → CNC(O)(CC(F)(F)F)SC: 31.9
CN.CSC(=O)CS → CNC(O)(CS)SC: 32.2
C=CCCC(=O)SC.CN → C=CCCC(O)(NC)SC: 34.9
CCCC(=O)SC.CN → CCCC(O)(NC)SC: 37.0
CN.CSC(=O)CC=O → CNC(O)(CC=O)SC: 37.2
CN.CSC(=O)CCO → CNC(O)(CCO)SC: 37.9
CN.CSC(=O)CS(C)(=O)=O → CNC(O)(CS(C)(=O)=O)SC: 40.0